N#C/C=C/O with 6 partners: lowest calculated barriers found (electronic energies, gas phase; reactants and products apart; machine-learned potential, ±0.6 kcal/mol)

- dimethylamine → CNC.N#CCC=O (barrier 6.2 kcal/mol, reaction energy -2.9 kcal/mol)
- nitrone → CN1CN=C(/C=C/O)O1 (barrier 12.7 kcal/mol, reaction energy -24.8 kcal/mol)
- formonitrile oxide → O/C=C/c1ncno1 (barrier 13.6 kcal/mol, reaction energy -54.9 kcal/mol)
- hydrogen cyanide → N#CC(C=N)C=O (barrier 24.6 kcal/mol, reaction energy -8.7 kcal/mol)
- furan → N#C[C@H]1[C@H](O)[C@H]2C=C[C@@H]1O2 (barrier 26.2 kcal/mol, reaction energy -9.0 kcal/mol)
- phenol → N#C[C@H](CO)[C@H]1C=CC=CC1=O (barrier 43.6 kcal/mol, reaction energy -1.6 kcal/mol)